[1,5] shift of a group, calculated (electronic energies, gas phase; closed-shell steps only)

(barrier, reaction energy; kcal/mol)
CS(=O)CC=[N+]=[N-] | CSC/C=N\N=O | 55.5 ± 0.5 | 16.4 ± 0.5
CS(=O)CC=[N+]=[N-] | CN=[N+]=CCS[O-] | 64.3 ± 2.1 | 26.2 ± 2.1
C=N/C(C=O)=C(/O)C(C)C | C/C=C(O)/C(C=O)=N\CC | 69.1 ± 0.8 | 6.3 ± 0.7
S=C(Cl)C1=COC1 | O=CC1=C(Cl)SC1 | 21.3 ± 0.5 | -17.9 ± 0.5
N#CC1=C[C@@H]2C[C@H]12 | C1=NCC2C=CC=12 | 76.6 ± 2.1 | 64.0 ± 2.1
CC1=C(S)C(C)(N)C=C1 | CC1=CC=C(C)C1(N)S | 55.0 ± 0.7 | 1.8 ± 0.6
CC1=CN=CC1(C)P | CC1=C(P)C(C)N=C1 | 41.7 ± 0.6 | -3.3 ± 0.6
CC1=CN=CC1(C)P | CC1(C)C=NC=C1P | 47.8 ± 0.6 | 1.7 ± 0.6
CC1=CN=CC1(C)P | CC1=C(C)C(P)N=C1 | 21.9 ± 0.6 | -4.1 ± 0.6
CC1=C(S)C(C)(N)C=C1 | CC1=CC(N)C(C)=C1S | 48.2 ± 0.6 | 1.8 ± 0.6
O=C=C1C=CC(O)(F)C1 | O=C(F)C1=CC=C(O)C1 | 51.6 ± 0.6 | -19.4 ± 0.6
C=C1N=CCC1(O)CC#CC | C=C/N=C1/CC1(O)CC#CC | 73.0 ± 2.2 | 42.6 ± 0.8